Isomers by computed energy, kcal/mol (electronic energies, gas phase; best shapes found; from a machine-learned potential)

| isomer | energy |
|---|---|
| CCC(C)(Cl)CC(N)=O | 0.0 |
| CCC(C)(Cl)CC(=N)O | 12.5 ± 0.6 |
| CCC(C)(Cl)/C=C(\N)O | 22.7 ± 0.6 |

| isomer | energy |
|---|---|
| NCC1(N)CCC(=S)O1 | 0.0 |
| N=C(CN)CCC(O)=S | 6.7 ± 0.6 |
| N/C=C(\N)CCC(O)=S | 12.3 ± 0.6 |
| NCC1(N)CC=C(S)O1 | 14.5 ± 0.6 |

| isomer | energy |
|---|---|
| C=C(N)C1(F)N=CC(C)=N1 | 0.0 |
| C=C([NH-])C1(F)N=CC(C)=[NH+]1 | 38.8 ± 2.1 |
| C=C([NH-])C1(F)N=C(C)C=[NH+]1 | 39.6 ± 2.1 |

| isomer | energy |
|---|---|
| C[C@@H]1C[C@H](C)[C@H](S)S1 | 0.0 |
| C[C@H]1C[C@H](S)C[C@H]1S | 5.1 ± 0.6 |
| C/C(=C/S)CC(C)S | 16.7 ± 0.6 |
| C[C@H](C=S)C[C@@H](C)S | 18.2 ± 0.6 |